[1,5] hydrogen shift, calculated reaction energy and barrier (gas phase, electronic energies; closed-shell steps only)

reaction energy, barrier in kJ/mol
C=C1C(=O)COPC1=S | C=C1C(=[SH+])POC=C1[O-] | 162 ± 9 | 284 ± 9
C=C/C(O)=C(\S)C=C | C=CC(=O)/C(S)=C\C | -21 ± 2 | 267 ± 9
CC(O)=C=C(N)O | CC([O-])=C=C([NH3+])O | 121 ± 2 | 124 ± 2
C=C(Cl)/C(=C\C)C1=CS1 | C=C/C(C1=CS1)=C(\C)Cl | 1 ± 3 | 162 ± 3